Computed activation energies (gas phase, electronic energies; relative to separate molecules; ±0.03 eV)

**CC(=O)CCN=C=O.N**

| product | barrier (eV) | kind |
|---|---|---|
| CC(N)(O)CCN=C=O | 1.40 | addition |
| CC(=O)CC/N=C(\N)O | 1.78 | addition |
| C=C(O)CCNC(N)=O | 1.92 |  |